Computed activation energies (gas phase, no zero-point energy; relative to separate molecules; from a machine-learned potential)

Reactions of C=C(C)C(N)=O.CCC(F)C=O
1. C=C(C)C(=N)O[C@@H](O)[C@H](F)CC; barrier 55 ± 4 kJ/mol  (addition)
2. CC[C@@H](F)[C@@H]1OCC(C)=C(N)O1; barrier 118 ± 4 kJ/mol  ([4+2] cycloaddition)
3. CCC(F)C(=O)OC(N)=C(C)C; barrier 189 ± 4 kJ/mol  (addition)
4. CCC(F)C(=O)C/C(C)=C(/N)O; barrier 199 ± 4 kJ/mol  (addition)
5. C/C(C[C@@H](C)[C@@H](F)C=O)=C(\N)O; barrier 244 ± 4 kJ/mol  (addition)

Reactions of C/C(=C\N)C(C)(F)S
1. CC(=S)/C(C)=C/N.F; barrier 158 ± 2 kJ/mol  (loss of hydrogen fluoride)

Reactions of C=C(C#N)CBr.CC(S)(Br)CS
1. C=C(CBr)C(=N)SC(C)(Br)CS; barrier 198 ± 4 kJ/mol  (addition)
2. C[C@@](S)(Br)[C@H](S)C[C@@H](C#N)CBr; barrier 324 ± 4 kJ/mol  (addition)
3. N=C=C(CBr)CCC(S)(Br)CS; barrier 357 ± 4 kJ/mol  (addition)

Reactions of C1SCC12CS2.FC(CS)N=S
1. FC(CS)/N=S1/CC2(CS1)CS2; barrier 135 ± 9 kJ/mol